Computed reactions and barriers (gas phase, electronic energies; products apart; machine-learned potential)

reactant: C=[N:1][O:2]C1=[N:3]N(C)SC1
product: C=[N:1][N:3]1C(=[O:2])CSN1C
bonds: broken N1-O2; formed N1-N3
barrier: 20.9 ± 2.1 kcal/mol
reaction energy: -24.3 ± 0.6 kcal/mol

reactant: C=NOC1=N[N:1](C)S[CH2:2]1
product: C=NOC1=[CH:2]S[NH+:1](C)[N-]1
bonds: broken C2-H3; formed N1-H3
barrier: 56.3 ± 0.6 kcal/mol
reaction energy: 35.4 ± 0.6 kcal/mol

reactant: C=NO[C:1]1=N[N:2](C)[S:3][CH2:4]1
product: C=NO[CH:1](/N=[N:2]/C)[CH:4]=[S:3]
bonds: broken N2-S3, C4-H5; formed C1-H5
barrier: 59.8 ± 0.6 kcal/mol
reaction energy: 13.5 ± 0.6 kcal/mol

* * *

reactant: CC(O)C/N=[C:1](\[NH2:2])[OH:3]
product: CC(O)CN=[C:1]=[O:3].[NH3:2]
bonds: broken C1-N2, O3-H4; formed N2-H4
barrier: 44.0 ± 0.6 kcal/mol
reaction energy: 7.9 ± 0.6 kcal/mol

reactant: CC(O)C/N=[C:1](\[NH2:2])[OH:3]
product: CC(O)CN=[C:1]=[NH:2].[OH2:3]
bonds: broken C1-O3, N2-H4; formed O3-H4
barrier: 65.7 ± 0.6 kcal/mol
reaction energy: 24.1 ± 0.6 kcal/mol

reactant: C[CH:1]([OH:2])[CH2:3]/N=C(\N)O
product: C/[CH:1]=[CH:3]\N=C(/N)O.[OH2:2]
bonds: broken C1-O2, C3-H4; formed O2-H4
barrier: 68.7 ± 0.6 kcal/mol
reaction energy: 11.8 ± 0.6 kcal/mol

* * *

reactant: C[C@H]1O[C@@H:4](C)[O:3][NH:2]C1=[CH2:1]
product: CC(O[C:4](C)=[O:3])C([CH3:1])=[NH:2]
bonds: broken N2-O3, C4-H5; formed C1-H5
barrier: 37.9 ± 0.8 kcal/mol
reaction energy: -55.7 ± 0.7 kcal/mol

reactant: C[C@H]1O[C@@H](C)C(=[CH2:1])[NH:2][O:3]1
product: C[C@@H](O[C@@H](C)C1=[N:2][CH2:1]1)[OH:3]
bonds: broken N2-O3, N2-H4; formed C1-N2, O3-H4
barrier: 60.4 ± 2.1 kcal/mol
reaction energy: -4.5 ± 0.6 kcal/mol

reactant: C=C1N[O:1][C@H:2]([CH3:3])O[C@@H]1C
product: C=C(N[OH:1])C(C)O[CH:2]=[CH2:3]
bonds: broken O1-C2, C3-H4; formed O1-H4
barrier: 67.9 ± 0.7 kcal/mol
reaction energy: 18.8 ± 0.6 kcal/mol

reactant: C=C1NO[C@H:1]([CH3:2])[O:3][C@@H]1C
product: C=C(NO[CH:1]=[CH2:2])C(C)[OH:3]
bonds: broken C1-O3, C2-H4; formed O3-H4
barrier: 73.1 ± 0.6 kcal/mol
reaction energy: 17.4 ± 0.6 kcal/mol

* * *

reactant: CN[C@@H](C)[C@@H](C)[O:1][P:2](F)[SH:3]
product: CN[C@@H](C)[C@@H](C)[OH:1].F[P:2]=[S:3]
bonds: broken O1-P2, S3-H4; formed O1-H4
barrier: 32.7 ± 0.7 kcal/mol
reaction energy: 23.3 ± 0.7 kcal/mol

reactant: C[C@@H](O[P:2]([F:3])[SH:4])[C@H](C)[NH:1]C
product: CC1O[P:2]([S-:4])[NH+:1](C)C1C.[FH:3]
bonds: broken P2-F3, S4-H5; formed N1-P2, F3-H5
barrier: 38.2 ± 0.7 kcal/mol
reaction energy: 14.0 ± 0.7 kcal/mol

reactant: CN[C@@H](C)[C@@H](C)O[P:1]([F:2])[SH:3]
product: CN[C@@H](C)[C@@H](C)O[P:1]=[S:3].[FH:2]
bonds: broken P1-F2, S3-H4; formed F2-H4
barrier: 39.6 ± 0.7 kcal/mol
reaction energy: 24.1 ± 0.7 kcal/mol

reactant: CN[C@@H](C)[C@@H:1]([CH3:2])[O:3]P(F)S
product: CNC(C)[CH:1]=[CH2:2].FP(S)[OH:3]
bonds: broken C1-O3, C2-H4; formed O3-H4
barrier: 59.1 ± 0.7 kcal/mol
reaction energy: 18.8 ± 0.7 kcal/mol